Partners for C=CCc1ccco1: lowest calculated barriers found (electronic energies, gas phase; relative to separate molecules; closed-shell steps only; machine-learned potential)

- phosphine → C=CCC1(P)C=CCO1 (barrier 1.79 ± 0.03 eV, reaction energy -0.09 ± 0.03 eV)
- hydrogen fluoride → CC(F)Cc1ccco1 (barrier 1.91 ± 0.03 eV, reaction energy -0.77 ± 0.03 eV)
- nitrone → C=CCC1=C[C@H]2ON(C)C[C@H]2O1 (barrier 0.79 ± 0.04 eV, reaction energy -0.77 ± 0.04 eV)
- ethanol → CCOCCCc1ccco1 (barrier 2.40 ± 0.02 eV, reaction energy -0.77 ± 0.02 eV)
- cyclopentadiene → C1=CC(C/C=C/c2ccco2)CC1 (barrier 1.42 ± 0.02 eV, reaction energy -1.06 ± 0.02 eV)
- 2-methoxybutadiene → C=CC[C@]12CC(OC)=CC[C@H]1C=CO2 (barrier 1.38 ± 0.03 eV, reaction energy -1.16 ± 0.02 eV)
- ammonia → CC(N)Cc1ccco1 (barrier 2.31 ± 0.03 eV, reaction energy -0.82 ± 0.03 eV)
- vinyl alcohol → C=CC[C@]12C=C[C@H](C[C@@H]1O)O2 (barrier 1.18 ± 0.02 eV, reaction energy -0.47 ± 0.02 eV)
- methylenetrimethylphosphorane → C=P(C)(C)CCCCc1ccco1 (barrier 1.31 ± 0.04 eV, reaction energy -1.01 ± 0.04 eV)
- aniline → C[C@H](Cc1ccco1)[C@H]1C=CC=CC1=N (barrier 1.87 ± 0.05 eV, reaction energy -0.02 ± 0.05 eV)
- phenol → C=CC[C@H]1OC=C[C@@H]1[C@@H]1C=CC=CC1=O (barrier 1.86 ± 0.03 eV, reaction energy +0.50 ± 0.03 eV)
- 1,3-butadiene → C=CC[C@]12C=C[C@H](C[C@@H]1C=C)O2 (barrier 1.02 ± 0.02 eV, reaction energy -0.45 ± 0.02 eV)
- methanethiol → C=CCC1(SC)C=CCO1 (barrier 1.55 ± 0.03 eV, reaction energy -0.17 ± 0.03 eV)